[1,3] hydrogen shift, calculated (gas phase, electronic energies; closed-shell steps only)

(barrier, reaction energy; kcal/mol)
C=C1NCC[C@@H](O)[C@H]1O>>CC1=NCC[C@@H](O)[C@H]1O  58.8 ± 0.6  -3.9 ± 0.6
CNC(=C=NS)C(C)O>>CN/C(=C/N=S)C(C)O  40.5 ± 0.7  -13.3 ± 0.6
NC1=CSCC(O)=C1Cl>>N=C1CSCC(O)=C1Cl  64.4 ± 0.6  -4.1 ± 0.6
C=NC1=CCN=C=C1Cl>>C=Nc1ccncc1Cl  52.9 ± 0.7  -76.7 ± 0.7
C[C@@]12CCC[C@]1(N)C2>>C[C@@]12CC[CH-][C@]1([NH3+])C2  82.1 ± 0.6  80.6 ± 0.6
CCC(=O)/C(C#N)=C(/C)N>>CCC(=O)C(C#N)C(C)=N  63.7 ± 0.7  18.3 ± 0.7
CC=C=C(S)C(C)N>>C/C=C\C(=S)C(C)N  47.1 ± 0.6  -13.8 ± 0.6
OC#C/C=N/[SiH3]>>OC=C=C=N[SiH3]  75.3 ± 0.5  -15.2 ± 0.4
C=CCC/C=[NH+]/[BH2-]O>>C=CC/C=C\[NH2+][BH2-]O  93.8 ± 0.6  5.7 ± 0.6
CCC(=C=NC1[BH2-][SH+]1)NO>>CCC(=C=[NH+]C1[BH2-]S1)NO  28.1 ± 0.7  3.0 ± 0.7
N#CC/C([O-])=C\Br>>N#C/C=C(\[O-])CBr  52.6 ± 0.5  -13.6 ± 0.5
N/C=C/C1(CO)CC1>>[NH3+]/C=[C-]/C1(CO)CC1  73.2 ± 0.6  68.3 ± 0.6
CCC1=NOCCO1>>C/C=C1/NOCCO1  67.9 ± 0.6  17.4 ± 0.6
C=C(S)C(=O)/C(C=O)=N/N>>CC(=S)C(=O)/C(C=O)=N/N  58.7 ± 0.7  -1.6 ± 0.7
C=C1CC(=O)C(=O)C1O>>C=C1C=C(O)C(=O)C1O  72.5 ± 0.4  -7.5 ± 0.4